Calculated start, saddle point and product (gas phase, no zero-point energy; from a machine-learned potential, ±0.4 kcal/mol)

O=CC1CC(=O)OC1=O → O=C1CC=CO1.O=C=O (loss of carbon dioxide)

Start (Å)
C 0.66 0.02 0.98
C 0.27 1.48 1.03
O 0.73 2.36 1.67
O -0.78 1.71 0.15
C -1.18 0.55 -0.46
O -2.07 0.51 -1.25
C -0.32 -0.61 0.02
C 0.30 -1.30 -1.18
O 1.49 -1.47 -1.29
H 0.63 -0.39 1.99
H 1.69 -0.06 0.62
H -1.00 -1.33 0.49
H -0.41 -1.62 -1.95

Saddle point (Å), 40.0 kcal/mol above the start
C 0.44 -0.18 1.17
C 1.09 0.96 0.45
O 1.77 1.88 0.61
O -0.82 1.55 -0.18
C -1.47 0.49 -0.30
O -2.59 0.17 -0.60
C -0.41 -0.79 0.08
C 0.40 -0.74 -1.10
O 1.30 0.13 -1.11
H -0.13 0.22 2.00
H 1.23 -0.84 1.52
H -0.99 -1.69 0.28
H 0.20 -1.31 -2.00

Product (Å), -7.2 kcal/mol from the start
C 0.70 -0.35 1.29
C 1.29 0.56 0.23
O 2.00 1.51 0.35
O -1.51 1.83 0.19
C -1.84 1.51 -0.87
O -2.18 1.19 -1.94
C -0.07 -1.34 0.46
C 0.09 -1.01 -0.82
O 0.87 0.12 -1.02
H 0.07 0.25 1.95
H 1.50 -0.79 1.88
H -0.63 -2.18 0.83
H -0.29 -1.46 -1.72

Changing bonds at start, saddle and product (Å; atoms numbered as listed): C2–O4 1.39, 2.09, 3.08; C5–C7 1.52, 1.70, 3.61; C2–O9 3.94, 1.78, 1.39